[4+2] cycloaddition, calculated (gas phase, no zero-point energy; relative to separate molecules; ±0.8 kcal/mol)

barrier, reaction energy in kcal/mol
CC/C(C)=C\F.O=Nc1cnsc1>>CC[C@@]1(C)ON=C2C=NS[C@@H]2[C@H]1F  18.0  -30.6
C=C1CNO1.O=CC1=NOO1>>C1=C2OON2CC2(CNO2)O1  34.3  -1.7
C=C=NC(C)=N.CN/N=C/CN>>C=C1N=C(C)NN(NC)C1CN  18.2  -25.1
C=NC(=S)OC.S=C1OSS1>>COC1=NCSC2(OSS2)S1  12.7  -15.5
C=C1CC1N=O.C=C=NC(F)=S>>C=C1C[C@@]2(C[C@@H]2N=O)SC(F)=N1  13.6  -65.4
CC(=O)C(C)=S.S=C1C=N1>>CC(=O)[C@@]1(C)SC2=N[C@@H]2S1  3.2  -23.3
CC(=O)C(C)=S.S=C1C=N1>>CC(=S)[C@@]1(C)O[C@H]2N=C2S1  10.0  -1.1
C=C1CCC1=S.C=CC(C)(O)S>>C[C@@](O)(S)[C@H]1CCC2=C(CC2)S1  12.5  -38.2
C=C1C=NC1C.N=CC1(O)CC1>>C[C@@H]1C2=CN1[C@@H](C1(O)CC1)NC2  43.6  35.4
C=C1CC1N=O.C=C=NC(F)=S>>C=C1N=C(F)SC[C@@]12C[C@H]2N=O  18.9  -64.8
C=C(C)C=N.O=C(Cl)C1CP1>>CC1=CN[C@@](Cl)([C@@H]2CP2)OC1  27.7  -12.6
CC(=O)C(C)=S.S=C1C=N1>>CC(=S)[C@@]1(C)OSC2=N[C@H]21  33.5  10.8